[1,3] shift of a group, calculated reaction energy (gas phase, electronic energies; closed-shell steps only; ±0.7 kcal/mol)

(reaction energy; kcal/mol)
- C=N/C=C1\C=CCOS1 → C=NC1OCC=CC1=S: -11
- C#CC1OCCOB1CN → NCB1C=C=COCCO1: 5
- O=C=C=C(Br)C1C=CCO1 → O=C=C1OCC=CC=C1Br: -9
- CP(C)CC(=C=O)CF → C=C(CP(C)C)C(=O)F: -21
- CC(=C=O)C=O → COC=C=C=O: 29
- NC(=O)C(=O)C(=O)C1CCC1 → NC(=C=O)OC(=O)C1CCC1: 28